Addition, calculated (gas phase, electronic energies; relative to separate molecules; closed-shell steps only)

(reaction energy, barrier; kJ/mol)
- CC(C)(C)NS.CC1=C(N)C1 → C[C@@H]1C[C@@]1(N)SNC(C)(C)C: -198 ± 3, 93 ± 3
- C/C(C=O)=C\Cl.O=CC1=NCC1 → C=C(C=O)[C@@H](Cl)[C@@]1(C=O)CCN1: -57 ± 4, 126 ± 4
- C1=CNOC1.C=NC(C)Br → C/C(Br)=N\CC1CNOC1: -111 ± 3, 136 ± 3
- CBC.S=C=S → CB(C)C(=S)S: -34 ± 2, 140 ± 2
- NOC(F)SBr.O=C=C1CC1P → O/C(NO[C@@H](F)SBr)=C1\C[C@@H]1P: -62 ± 4, 141 ± 4
- C#CC(N)C=O.CC1C=C1C#N → CC1C=C1C(=N)C=C=C(N)C=O: -95 ± 4, 148 ± 4
- Br[C@@H]1O[C@H]2C[C@@H]12.C=C/C=C/C → C/C=C\[C@@H](C)[C@@]1(Br)O[C@H]2C[C@H]21: -104 ± 3, 212 ± 3
- S=C=S.c1ccoc1 → S=C(S)c1ccco1: -3 ± 2, 226 ± 2
- C=COC(=O)Cl.CC(P)C=O → C=CO[C@@H](Cl)OP[C@H](C)C=O: -25 ± 3, 274 ± 3
- BO.S=C=S → BOSC=S: 121 ± 1, 344 ± 2